Calculated reactions, lowest barriers found (electronic energies, gas phase; reactants and products apart)

OC#C/C(F)=C(\O)F
* O=C(F)C(F)=C=CO, Ea = 30.4 ± 0.6 kcal/mol   energy change -29.0 ± 0.6 kcal/mol  ([1,5] hydrogen shift)

CC([SiH3])C=C=C(N)Br
* Br.CC([SiH3])C=C=C=N, Ea = 30.8 ± 0.6 kcal/mol   energy change 21.0 ± 0.6 kcal/mol  (loss of hydrogen bromide)
* CC([SiH3])/C=C\C(=N)Br, Ea = 51.0 ± 0.6 kcal/mol   energy change -22.5 ± 0.6 kcal/mol  ([1,3] hydrogen shift)
* C#CC(N)Br.C=C[SiH3], Ea = 59.2 ± 0.6 kcal/mol   energy change 27.0 ± 0.6 kcal/mol
* C#CC(N)Br.CC=[SiH2], Ea = 68.8 ± 0.6 kcal/mol   energy change 44.9 ± 0.6 kcal/mol

C=CC[C@@H]1NC(=O)[C@H]1N(C)C
* C=CC/C=C/N(C)C.N=C=O, Ea = 51.9 ± 0.8 kcal/mol   energy change 7.6 ± 0.8 kcal/mol  (retro-[2+2] cycloaddition)
* C=CC.CN(C)C1C=NC1=O, Ea = 61.0 ± 0.8 kcal/mol   energy change 35.6 ± 0.8 kcal/mol  (loss of propene)
* C=CC[C@@H]1N=C(O)[C@H]1N(C)C, Ea = 63.6 ± 0.8 kcal/mol   energy change 15.7 ± 0.8 kcal/mol  ([1,3] hydrogen shift)
* C=CC[C@H]1[C@H](N(C)C)N1C=O, Ea = 89.4 ± 0.8 kcal/mol   energy change 19.1 ± 0.8 kcal/mol

BC1CC(C)=C1N
* B/C=C(/N)C(=C)C, Ea = 11.9 ± 0.5 kcal/mol   energy change -16.2 ± 0.5 kcal/mol  (ring opening)

O=C(O)CC1CC(=O)N1
* C=CCC(=O)O.N=C=O, Ea = 52.3 ± 0.6 kcal/mol   energy change 13.4 ± 0.6 kcal/mol  (retro-[2+2] cycloaddition)
* O=C(O)CC1CC(O)=N1, Ea = 65.1 ± 0.6 kcal/mol   energy change 15.9 ± 0.6 kcal/mol  ([1,3] hydrogen shift)
* C=C=O.N=CCC(=O)O, Ea = 67.2 ± 0.7 kcal/mol   energy change 35.6 ± 0.6 kcal/mol  (retro-[2+2] cycloaddition)
* NC(C=C=O)CC(=O)O, Ea = 81.7 ± 0.6 kcal/mol   energy change 17.4 ± 0.6 kcal/mol

O=C(F)C(F)(Br)CO
* F.O=C1OCC1(F)Br, Ea = 51.0 ± 0.6 kcal/mol   energy change 16.5 ± 0.6 kcal/mol  (loss of hydrogen fluoride)
* C=O.O/C(F)=C(/F)Br, Ea = 55.0 ± 0.6 kcal/mol   energy change 49.0 ± 0.6 kcal/mol  (loss of formaldehyde)
* C=O.O/C(F)=C(\F)Br, Ea = 55.2 ± 0.6 kcal/mol   energy change 48.7 ± 0.6 kcal/mol  (loss of formaldehyde)
* O[C@@]1(F)OC[C@]1(F)Br, Ea = 57.8 ± 0.6 kcal/mol   energy change 16.6 ± 0.6 kcal/mol
* O=C(F)C(O)(F)CBr, Ea = 62.3 ± 0.6 kcal/mol   energy change -8.1 ± 0.6 kcal/mol
* OC(F)(F)C1(Br)CO1, Ea = 62.9 ± 0.6 kcal/mol   energy change 17.3 ± 0.6 kcal/mol
* F.O=C(F)/C(Br)=C/O, Ea = 70.8 ± 0.6 kcal/mol   energy change 0.0 ± 0.6 kcal/mol  (loss of hydrogen fluoride)

O=C1NCC1c1ccc(C(F)(F)F)cc1
* C=[NH+]/C([O-])=C/c1ccc(C(F)(F)F)cc1, Ea = 45.4 ± 1.1 kcal/mol   energy change 27.1 ± 1.1 kcal/mol  (ring opening)
* C=[NH+]/C([O-])=C\c1ccc(C(F)(F)F)cc1, Ea = 54.5 ± 2.3 kcal/mol   energy change 35.6 ± 1.1 kcal/mol  (ring opening)
* C=N.O=C=Cc1ccc(C(F)(F)F)cc1, Ea = 60.3 ± 2.3 kcal/mol   energy change 36.0 ± 1.1 kcal/mol  (retro-[2+2] cycloaddition)
* OC1=NCC1c1ccc(C(F)(F)F)cc1, Ea = 64.0 ± 1.1 kcal/mol   energy change 15.7 ± 1.1 kcal/mol  ([1,3] hydrogen shift)
* NCC(=C=O)c1ccc(C(F)(F)F)cc1, Ea = 76.8 ± 1.1 kcal/mol   energy change 13.8 ± 1.1 kcal/mol
* OC1=C(c2ccc(C(F)(F)F)cc2)CN1, Ea = 87.8 ± 1.1 kcal/mol   energy change 25.2 ± 1.1 kcal/mol  ([1,3] hydrogen shift)
* O=CN1CC1c1ccc(C(F)(F)F)cc1, Ea = 96.4 ± 1.1 kcal/mol   energy change 19.8 ± 1.1 kcal/mol

COc1ccc([C@@H]2NC(=O)[C@H]2F)cc1
* COc1ccc(/C=C/F)cc1.N=C=O, Ea = 45.3 ± 1.0 kcal/mol   energy change 6.5 ± 1.0 kcal/mol  (retro-[2+2] cycloaddition)

C#C/C(C)=C/Cl.C=NC1C=N1
* CC1=C=CN([C@@H]2C=N2)C[C@@H]1Cl, Ea = 26.0 ± 0.8 kcal/mol   energy change -15.9 ± 0.8 kcal/mol  ([4+2] cycloaddition)

CCC1CNC1=O
* C=[NH+]/C([O-])=C/CC, Ea = 52.8 ± 0.5 kcal/mol   energy change 35.7 ± 0.5 kcal/mol  (ring opening)
* C=CCC.N=C=O, Ea = 53.2 ± 0.5 kcal/mol   energy change 10.6 ± 0.5 kcal/mol  (retro-[2+2] cycloaddition)
* C=[NH+]/C([O-])=C\CC, Ea = 59.1 ± 2.1 kcal/mol   energy change 40.1 ± 0.5 kcal/mol  (ring opening)
* CCC1CN=C1O, Ea = 63.6 ± 0.5 kcal/mol   energy change 16.0 ± 0.5 kcal/mol  ([1,3] hydrogen shift)
* C=C.OC1=CCN1, Ea = 79.2 ± 0.5 kcal/mol   energy change 59.8 ± 0.5 kcal/mol  (loss of ethylene)
* CCC(=C=O)CN, Ea = 82.1 ± 0.5 kcal/mol   energy change 17.5 ± 0.5 kcal/mol
* CCC1=C(O)NC1, Ea = 89.1 ± 0.5 kcal/mol   energy change 31.7 ± 0.5 kcal/mol  ([1,3] hydrogen shift)
* CCCCN=C=O, Ea = 96.4 ± 0.5 kcal/mol   energy change -7.3 ± 0.5 kcal/mol

CO[C@@H]1C(=O)N[C@@H]1C(=O)O
* CO[C@@H]1C(=O)OC(=O)[C@H]1N, Ea = 42.2 ± 0.7 kcal/mol   energy change -8.2 ± 0.7 kcal/mol
* CO[C@H]1[C@@H]2N[C@@]1(O)OC2=O, Ea = 52.1 ± 0.7 kcal/mol   energy change 24.9 ± 0.7 kcal/mol
* CO/C=C\C(=O)O.N=C=O, Ea = 57.1 ± 0.7 kcal/mol   energy change 4.6 ± 0.7 kcal/mol  (retro-[2+2] cycloaddition)
* CO[C@@H]1C(O)=N[C@@H]1C(=O)O, Ea = 65.0 ± 0.7 kcal/mol   energy change 16.6 ± 0.7 kcal/mol  ([1,3] hydrogen shift)
* COC1C(=O)NC1=C(O)O, Ea = 75.3 ± 0.7 kcal/mol   energy change 27.8 ± 0.7 kcal/mol  ([1,3] hydrogen shift)

NCC1=C=NCCC1
* C=C.C=C(C#N)CN, Ea = 25.1 ± 0.6 kcal/mol   energy change -14.8 ± 0.6 kcal/mol  (retro-[4+2] cycloaddition)
* C1=NCCCC12CN2, Ea = 40.5 ± 2.1 kcal/mol   energy change -27.9 ± 0.6 kcal/mol
* C=C.C=NC#CCN, Ea = 49.2 ± 0.6 kcal/mol   energy change 28.0 ± 0.6 kcal/mol  (retro-[4+2] cycloaddition)